Calculated reactions, lowest barriers found (gas phase, no zero-point energy; reactants and products apart; closed-shell steps only)

From CNCC(C)C(C)(C)C=O

| product | barrier (eV) | reaction energy (eV) |
|---|---|---|
| C[C@H]1CN(C)[C@@H](O)C1(C)C | 1.24 ± 0.03 | -0.39 ± 0.03 |
| C[C@H]1CN(C)[C@H](O)C1(C)C | 1.31 ± 0.03 | -0.37 ± 0.03 |
| C=NC.CCC(C)(C)C=O | 4.64 ± 0.03 | +0.85 ± 0.03 |


From C#CC(=C=C=C)SC

| product | barrier (eV) | reaction energy (eV) |
|---|---|---|
| C#CC#CC=C.C=S | 1.85 ± 0.02 | +0.77 ± 0.02 |
| CSC1=C=CCC#C1 | 2.22 ± 0.03 | +1.80 ± 0.03 |
| C#CC1=C(SC)C1=C | 2.23 ± 0.02 | +0.42 ± 0.02 |


From C=C1NC1CO.CC(=O)SN=O

| product | barrier (eV) | reaction energy (eV) |
|---|---|---|
| C[C@H](OCC1=N[C@@H]1CO)SN=O | 2.16 ± 0.04 | -0.18 ± 0.04 |
| C=C1NC1(CO)N=O.CC(O)=S | 2.78 ± 0.04 | -0.02 ± 0.04 |


From COCC1C[NH+]1C(C)=O

| product | barrier (eV) | reaction energy (eV) |
|---|---|---|
| COCC1COC(C)=[NH+]1 | 1.82 ± 0.03 | -1.16 ± 0.03 |
| COC/C(C)=[NH+]\C(C)=O | 2.35 ± 0.03 | -0.66 ± 0.03 |


From ON1CC=CC=C1Br

| product | barrier (eV) | reaction energy (eV) |
|---|---|---|
| OC1C=CC(Br)=NC1 | 1.38 ± 0.09 | -1.68 ± 0.02 |
| OC1C=CCN=C1Br | 1.65 ± 0.09 | -1.66 ± 0.02 |
| C=C/C=C\C(Br)=N/O | 2.02 ± 0.02 | +0.20 ± 0.02 |
| [O-][N+]1=C(Br)C=CCC1 | 2.22 ± 0.03 | -0.22 ± 0.02 |
| BrC12CC=CCN1O2 | 3.04 ± 0.02 | +0.16 ± 0.02 |


From CNC(C)OCC=N

| product | barrier (eV) | reaction energy (eV) |
|---|---|---|
| C/C=N/C.N=CCO | 2.19 ± 0.02 | +0.44 ± 0.02 |
| C/C=N\C.N=CCO | 2.19 ± 0.02 | +0.59 ± 0.02 |
| C=CNC.N=CCO | 2.41 ± 0.02 | +0.63 ± 0.02 |
| CNC(C)O/C=C/N | 3.02 ± 0.02 | +0.14 ± 0.02 |
| C.C/N=C/OCC=N | 4.01 ± 0.09 | +0.33 ± 0.02 |
| C.C/N=C\OCC=N | 4.65 ± 0.02 | +0.53 ± 0.02 |
| C#N.CNC(C)OC | 4.68 ± 0.09 | +0.41 ± 0.02 |


From C=C=C(/N=N/C=O)[SiH](F)F

| product | barrier (eV) | reaction energy (eV) |
|---|---|---|
| C=C=C=NN(C=O)[SiH](F)F | 1.09 ± 0.03 | -0.61 ± 0.03 |
| C#C/C(=N\NC=O)[SiH](F)F | 1.40 ± 0.03 | -0.66 ± 0.03 |
| C=CC1=NN(C=O)[Si]1(F)F | 2.44 ± 0.04 | -1.95 ± 0.03 |
| F[SiH](F)C1=C2COC=NN21 | 2.45 ± 0.03 | +1.34 ± 0.03 |


From CCC(S)(CC=O)C(=O)Cl

| product | barrier (eV) | reaction energy (eV) |
|---|---|---|
| CC[C@]1(CC=O)S[C@@]1(O)Cl | 1.84 ± 0.03 | +0.64 ± 0.03 |
| CC[C@]1(S)C=CO[C@@]1(O)Cl | 2.29 ± 0.03 | +0.48 ± 0.03 |
| C=C.O=CC/C(S)=C(/O)Cl | 2.87 ± 0.03 | +1.72 ± 0.03 |
| CC.O=CCC(=S)C(=O)Cl | 3.41 ± 0.03 | +1.07 ± 0.03 |
| CCC(C)(S)C(=O)Cl.[C-]#[O+] | 3.69 ± 0.03 | -0.09 ± 0.03 |
| CC(CS)(CC=O)C(=O)Cl | 4.04 ± 0.03 | -0.07 ± 0.03 |


From CCc1[nH]c(=S)n(C#N)c1O

| product | barrier (eV) | reaction energy (eV) |
|---|---|---|
| CCc1nc(S)n(C#N)c1O | 1.83 ± 0.03 | +0.32 ± 0.03 |
| CCC(=C=O)NC(=S)N=C=N | 2.15 ± 0.04 | +0.95 ± 0.03 |
| CCC(N=C=S)/C(O)=N/C#N | 2.86 ± 0.03 | -0.01 ± 0.03 |
| CCC1NC(=S)N(C#N)C1=O | 2.88 ± 0.03 | -0.71 ± 0.03 |
| C.C=C1NC(=S)N(C#N)C1=O | 2.94 ± 0.03 | +0.09 ± 0.03 |
| CCC(=C=O)NC(=S)NC#N | 3.22 ± 0.04 | +0.73 ± 0.03 |
| CCC(=N/C=S)/C(O)=N/C#N | 3.74 ± 0.03 | +0.75 ± 0.03 |
| CC[C@]12N[C@@]1(S)N(C#N)C2=O | 3.89 ± 0.03 | +1.76 ± 0.03 |


From CCCCCC(C)CF

| product | barrier (eV) | reaction energy (eV) |
|---|---|---|
| C=C(C)CCCCC.F | 2.72 ± 0.03 | +0.49 ± 0.03 |
| CCCCCCC(C)F | 3.83 ± 0.03 | -0.16 ± 0.03 |
| C=CC.CCC(C)CF | 4.10 ± 0.09 | +0.99 ± 0.03 |
| CCC[C@@H]1C[C@H](C)C1.F | 4.12 ± 0.03 | +0.64 ± 0.03 |


From C[C@H](O[C@H]1CN1)N(C)N

| product | barrier (eV) | reaction energy (eV) |
|---|---|---|
| C1=NC1.CC(O)N(C)N | 2.79 ± 0.03 | +1.08 ± 0.03 |


From C[SiH]1CCCC(=O)C1

| product | barrier (eV) | reaction energy (eV) |
|---|---|---|
| C=C1CCC[SiH](C)O1 | 1.60 ± 0.02 | -0.44 ± 0.02 |
| C[SiH]1C=C(O)CCC1 | 2.84 ± 0.02 | +0.36 ± 0.02 |
| C[SiH]1CCC=C(O)C1 | 3.01 ± 0.02 | +0.57 ± 0.02 |
| C=CC[SiH](C)CC=O | 3.58 ± 0.02 | +1.06 ± 0.02 |
| C[Si@H]1C[C@@H]2C[C@]2(O)C1 | 3.75 ± 0.03 | +1.20 ± 0.02 |
| CCC[SiH](C)C=C=O | 3.83 ± 0.02 | +0.68 ± 0.02 |
| C/[SiH]=C\CCC(C)=O | 4.21 ± 0.03 | +2.01 ± 0.02 |